Calculated reactions, lowest barriers found (electronic energies, gas phase; products apart; closed-shell steps only)

From O=C1CCC/C1=N\CCl
* C=NC1=CCCC1=O.Cl, activation energy 174 ± 3 kJ/mol; reaction energy +37 ± 3 kJ/mol  (loss of hydrogen chloride)
* OC1=CCC/C1=N\CCl, activation energy 311 ± 3 kJ/mol; reaction energy -15 ± 3 kJ/mol  ([1,3] hydrogen shift)
* OC1=C(/N=C/Cl)CCC1, activation energy 315 ± 9 kJ/mol; reaction energy -7 ± 3 kJ/mol  ([1,5] hydrogen shift)
* C=CC/C(C=O)=N\CCl, activation energy 347 ± 3 kJ/mol; reaction energy +81 ± 3 kJ/mol

---

From C#CN(C)C#CS
* C=C1C(=C=S)N1C, activation energy 165 ± 2 kJ/mol; reaction energy -37 ± 2 kJ/mol
* C#C[N+](C)=C=C[S-], activation energy 172 ± 2 kJ/mol; reaction energy +43 ± 2 kJ/mol  ([1,2] hydrogen shift)
* C[N+]1=C=C(S)C=[C-]1, activation energy 234 ± 2 kJ/mol; reaction energy +86 ± 9 kJ/mol  (ring closure (ring of 5))

---

From CCC(C)(CC)/C(C)=C\O
* C.CCC(CC)=C(C)C=O, activation energy 269 ± 2 kJ/mol; reaction energy +19 ± 2 kJ/mol  (loss of methane)
* CCC(C)(CC)C(C)C=O, activation energy 287 ± 2 kJ/mol; reaction energy -34 ± 2 kJ/mol

---

From C[C@@H](C=O)[C@H](C#CS)CS
* C[C@@H]1[C@H](C#CS)CS[C@H]1O, activation energy 170 ± 3 kJ/mol; reaction energy -51 ± 3 kJ/mol
* C=S.CC(C=O)C=C=CS, activation energy 184 ± 3 kJ/mol; reaction energy +112 ± 3 kJ/mol
* C[C@@H](C=O)[C@H](C=C=S)CS, activation energy 192 ± 3 kJ/mol; reaction energy -47 ± 3 kJ/mol
* C/C=C/OC(S)=C=CCS, activation energy 221 ± 3 kJ/mol; reaction energy +75 ± 3 kJ/mol  ([3,3] sigmatropic shift)
* C[C@H]1COC(=C=S)[C@@H]1CS, activation energy 302 ± 9 kJ/mol; reaction energy -35 ± 3 kJ/mol
* CC1=COC(S)=CC1CS, activation energy 331 ± 3 kJ/mol; reaction energy -99 ± 3 kJ/mol

---

From C=C(Cl)SC1CN1
* C1=NC1.CC(=S)Cl, activation energy 171 ± 2 kJ/mol; reaction energy +100 ± 2 kJ/mol
* C=C(Cl)S/C=[NH+]/[CH2-], activation energy 189 ± 2 kJ/mol; reaction energy +68 ± 2 kJ/mol  (ring opening)
* N=CCCC(=S)Cl, activation energy 190 ± 2 kJ/mol; reaction energy -105 ± 2 kJ/mol
* C1=NC1.C=C(S)Cl, activation energy 266 ± 2 kJ/mol; reaction energy +136 ± 2 kJ/mol

---

From CN(C)C1CNC=C1O
* CNC.OC1=CCN=C1, activation energy 201 ± 3 kJ/mol; reaction energy +32 ± 3 kJ/mol  (loss of dimethylamine)
* C=[NH+][CH-]/C(O)=C/N(C)C, activation energy 258 ± 9 kJ/mol; reaction energy +122 ± 3 kJ/mol  (ring opening)
* CN(C)[C@@H]1CN[C@H]2O[C@@H]12, activation energy 263 ± 3 kJ/mol; reaction energy +38 ± 3 kJ/mol
* CN(C)C1CNCC1=O, activation energy 287 ± 3 kJ/mol; reaction energy -36 ± 3 kJ/mol
* CN(C)[C@@]12CN[C@@H]1[C@@H]2O, activation energy 336 ± 9 kJ/mol; reaction energy +133 ± 3 kJ/mol
* CN(C)CCNC=C=O, activation energy 373 ± 3 kJ/mol; reaction energy +74 ± 3 kJ/mol